Isomers by computed energy, eV (electronic energies, gas phase; best shapes found; from a machine-learned potential)

C[C@]1(C(=O)F)N[C@]1(C)F < C[C@]1(F)N[C@@]1(C)C(=O)F < CC1=C(F)ONC1(C)F < CC1=C(F)[NH+]([O-])C1(C)F
0.00, 0.08 ± 0.03, 1.58 ± 0.03, 3.40 ± 0.03

C=CC(=C)C=C=O < O=C=CC1=CCC1 < O=C/C=C1/C=CC1 < O=C1C=C=CCC1 < O=C/C=C1/[C@@H]2C[C@H]12 < O=C1C=C2CCC12 < OC#CC1=CCC1
0.00, 0.32 ± 0.01, 0.33 ± 0.01, 0.76 ± 0.01, 1.27 ± 0.01, 1.34 ± 0.01, 1.67 ± 0.01

CNC(C)=C(SC)SC < C/N=C(\C)C(SC)SC < C/N=C(\C)[CH-][S+](C)SC
0.00, 0.07 ± 0.03, 1.56 ± 0.03

CN/C(C=O)=C(\C)CCl < CNC1=COC1(C)CCl < CN=C=COC(C)CCl
0.00, 0.87 ± 0.03, 1.16 ± 0.03

C=NCC(O)N=C=S < ON1CC=NC(=S)C1 < C=C(S)/N=C\C=N\O < SC12CN(CC=N1)O2 < [O-]N1CC=NC(=[SH+])C1 < C=C/N=C(/[S-])C[NH+]=O
0.00, 1.64 ± 0.02, 1.87 ± 0.02, 2.24 ± 0.02, 2.81 ± 0.09, 3.60 ± 0.09

CCC(CC(C)=O)(OC)OC < COC(OC)C(C)CC(C)=O < [CH]O[C@](CC)(C[C@H](C)O)OC
0.00, 0.07 ± 0.02, 2.58 ± 0.02

C=CC1=C(F)C(=O)S1 < C=C(C=S)C(F)=C=O < O=C=C(F)[C@]12C[C@H]1S2 < [O+]#C/C(F)=C1\CC1[S-]
0.00, 0.63 ± 0.02, 1.96 ± 0.02, 2.98 ± 0.09

CCC#CC(C)CC#N < C=C1N=C(CC)/C1=C/C < C#C/N=C(\C=C/C)CC < C=C=NC(=C=CC)CC < C/C=C1\CC#[N+][C-]1CC
0.00, 0.53 ± 0.03, 1.14 ± 0.03, 1.36 ± 0.03, 2.06 ± 0.09

C=NC=C=COCF < C=NCC#COCF < C=N/C=C\[C]OCF < FCO[C]C12CN1C2
0.00, 0.40 ± 0.02, 1.23 ± 0.02, 2.12 ± 0.02

CC(CO)NCCl ≈ CCC(N)OCCl < CC(N)COCCl
0.00, 0.00, 0.24 ± 0.02